Isomers by computed energy, kcal/mol (electronic energies, gas phase; best shapes found; ±0.6 kcal/mol)

CC[C@]1(Cl)SP[C@H]1N < CC/C(Cl)=C(/N)SP < CCC(S)(Cl)C(N)=P < CC[C@]1(Cl)S[C@]1(N)P < C/C=C(\Cl)C(N)(P)S
0.0, 6.4, 16.7, 17.0, 23.7

---

CS(=O)C(CO)OP(=O)(O)O < COCC(OP(=O)(O)O)SO < CS(=O)C1COP(O)(O)(O)O1 < [CH2-][S+](O)C(CO)OP(=O)(O)O < [CH2-][S+]1OP(O)(O)(O)OC1CO
0.0, 6.2, 7.8, 30.4, 35.5

---

C/C(O)=C/C1[BH2-][S+]1C < [BH3-][S+](C)/C=C/C(C)=O < [BH3-][S+]1CC1/C=C(/C)O < [BH3-][S+](C)/C=C/C(=C)O < [BH3-][S+](C)C=C=C(C)O
0.0, 11.9, 18.8, 20.0, 36.5

---

C=C1CC(C)=C(Cl)O1 < C=C1CC1(C)C(=O)Cl < C=C1C[C@]2(C)O[C@]12Cl
0.0, 10.7, 31.1

---

CC[Si](C)(O)C#N < C[C@H](O)[Si@@H](C)C#N < C[C@@H]1OC(=N)[Si@@H]1C < CC([OH2+])[Si](C)=C=[N-]
0.0, 48.3, 70.7, 112.3

---

CCC(C#N)N(C)N < C[C@H]1C(=N)[C@H]1N(C)N < CC1C(N)=C1N(C)N < CC1C([NH-])=C1N(C)[NH3+]
0.0, 39.3, 51.3, 100.0